Calculated reaction energies (gas phase, electronic energies; products apart, ions in contact; closed-shell steps only; machine-learned potential)

CC(=O)[CH:2](Cl)CC[O-:1]>>C/C([O-])=[C:2](/Cl)CC[OH:1]
broken C2–H3; formed O1–H3
ΔE = -8.9 ± 0.6 kcal/mol

O=C(C(Cl)CC[O-:1])[CH3:2]>>[O-]C(C(Cl)CC[OH:1])=[CH2:2]
broken C2–H3; formed O1–H3
ΔE = -8.2 ± 0.6 kcal/mol

CC(=O)[CH:3]([CH2:2][CH2:1][O-])[Cl:4]>>CC(=O)[CH:3]=[CH2:2].O=[CH2:1].[Cl-:4]
broken C1–C2, C3–Cl4
ΔE = -15.8 ± 0.6 kcal/mol

---

CC1=N[O:1][CH2:2]C=C1>>C/C(=C/C=[CH2:2])N=[O:1]
broken O1–C2
ΔE = 18.7 ± 0.5 kcal/mol

CC1=[N:1]O[CH2:2]C=C1>>CC1=CC=[CH:2]O[NH:1]1
broken C2–H3; formed N1–H3
ΔE = 9.4 ± 0.5 kcal/mol

C1=CC([CH3:1])=[N:2]OC1>>C1=CC(=[CH2:1])[NH:2]OC1
broken C1–H3; formed N2–H3
ΔE = 10.4 ± 0.5 kcal/mol

C1=C[C:2]([CH3:1])=[N:3][O:4]C1>>C1=C/[C:2](=[N:3]\[CH3:1])[O:4]C1
broken C1–C2, N3–O4; formed C1–N3, C2–O4
ΔE = -27.6 ± 0.5 kcal/mol

---

C=C(CCF)[C:1]#C[CH2:2][CH2:3][CH3:4]>>C=C(CCF)[CH:1]=C=[CH2:2].[CH2:3]=[CH2:4]
broken C2–C3, C4–H5; formed C1–H5
ΔE = 27.2 ± 0.8 kcal/mol

CCCC#C[C:2](C[CH2:3]F)=[CH2:1]>>CCCC#C[C@:2]1([CH3:1])C[C@@H:3]1F
broken C3–H4; formed C1–H4, C2–C3
ΔE = 10.3 ± 0.7 kcal/mol

C=C(CCF)[C:1]#[C:2][CH2:3][CH2:4]C>>C=C(CCF)[C:1]1=[C:2]([CH2:4]C)[CH2:3]1
broken C3–C4; formed C1–C3, C2–C4
ΔE = 14.9 ± 0.7 kcal/mol

---

C/C(=C1/[CH2:2][B:3]1C)[NH:1]C>>CC(/C([CH3:2])=[B:3]/C)=[N:1]\C
broken N1–H4, C2–B3; formed C2–H4
ΔE = 1.2 ± 0.6 kcal/mol

CN/C(C)=[C:1]1\[CH2:2][B:3]1C>>CNC(C)=[C:1]=[CH:2][BH:3]C
broken C1–B3, C2–H4; formed B3–H4
ΔE = 1.0 ± 0.6 kcal/mol

CN/C(C)=[C:1]1\C[B:2]1[CH3:3]>>CN/C(C)=[CH:1]\C[B:2]=[CH2:3]
broken C1–B2, C3–H4; formed C1–H4
ΔE = 10.7 ± 0.6 kcal/mol

CN/C(C)=C1\[CH2:1][B:2]1[CH3:3]>>CN/C(C)=C(\[CH3:1])[B:2]=[CH2:3]
broken C1–B2, C3–H4; formed C1–H4
ΔE = -4.7 ± 0.6 kcal/mol

---

CCC1=[CH:1][C:2]1(SC)[O:3][CH3:4]>>CCC1=[C:2](SC)[CH2:1]1.[O:3]=[CH2:4]
broken C2–O3, C4–H5; formed C1–H5
ΔE = 12.0 ± 0.6 kcal/mol

CCC1=[CH:1][C:2]1(OC)[S:3][CH3:4]>>CCC1=[C:2](OC)[CH2:1]1.[S:3]=[CH2:4]
broken C2–S3, C4–H5; formed C1–H5
ΔE = 33.5 ± 0.6 kcal/mol

CC[C:1]1=C[C:2]1(SC)[O:3][CH3:4]>>CC[CH:1]1C=[C:2]1SC.[O:3]=[CH2:4]
broken C2–O3, C4–H5; formed C1–H5
ΔE = 14.2 ± 0.6 kcal/mol

CS[C:2]1([O:3]C)C=C1[CH2:1]C>>CS[C:2]1=CC/1=[CH:1]\C.C[OH:3]
broken C1–H4, C2–O3; formed O3–H4
ΔE = 22.8 ± 0.6 kcal/mol

---

C#CC(C)/C(C#[C:1]CS)=N/[SH:2]>>C#CC(C)C(=C=[CH:1]CS)N=[S:2]
broken S2–H3; formed C1–H3
ΔE = 18.0 ± 2.1 kcal/mol

C#CC(C)/C(C#[C:1]C[SH:2])=N/S>>C#CC(C)C(=C=[CH:1]C[S-:2])N=[SH+]
broken S2–H3; formed C1–H3
ΔE = 40.8 ± 2.1 kcal/mol

C#CC(C)/C(=N/S)[C:1]#[C:2]C[SH:3]>>C#CC(C)C(=N/S)/[CH:1]=[C:2]1\C[S:3]1
broken S3–H4; formed C1–H4, C2–S3
ΔE = -9.7 ± 0.8 kcal/mol